Isomers by computed energy, kcal/mol (electronic energies, gas phase; best shapes found; ±0.8 kcal/mol)

| isomer | energy |
|---|---|
| CC1=CCCC=C1CN=C=O | 0 |
| C=C1C(C)=CCCC1OC#N | 20 |
| CC1=C2C[C@H]1CC[C@H]2OC#N | 75 |